[1,3] hydrogen shift, calculated (gas phase, electronic energies; closed-shell steps only; from a machine-learned potential)

barrier, reaction energy in kcal/mol
- CC(=O)NCC(O)(O)F → C=C(O)NCC(O)(O)F: 74.7 ± 0.6, +28.9 ± 0.6
- CC1=C(C)C(Cl)=C(N)CO1 → CC1=C(C)[C-](Cl)C([NH3+])=CO1: 81.7 ± 0.7, +64.5 ± 0.7
- CS(=O)n1cccc1 → [CH2-][S+](O)n1cccc1: 52.9 ± 0.6, +33.0 ± 0.6
- CCC(O)(O)CCC(=O)O → CCC(O)(O)CC=C(O)O: 80.7 ± 0.4, +23.0 ± 0.4
- CC(CN)/N=C/N → CC(CN)NC=N: 49.2 ± 0.5, -0.4 ± 0.5
- O=C1CCOC(F)=C1Br → OC1=CCOC(F)=C1Br: 66.3 ± 0.6, +16.4 ± 0.6
- CC(=O)C(Cl)Br → C=C(O)C(Cl)Br: 74.0 ± 0.4, +10.8 ± 0.4
- ClCn1cccc1 → Cl/C=[N+]1\[CH-]C=CC1: 99.2 ± 2.1, +46.5 ± 0.5
- CC(=O)CC(O)(O)CN(C)C → C/C(O)=C/C(O)(O)CN(C)C: 76.3 ± 0.8, +7.6 ± 0.8
- CN(C)CC(O)O → C[NH+](C)C[C-](O)O: 71.8 ± 0.5, +70.0 ± 0.5
- CCC(O)(F)C(C)=O → C=C(O)C(O)(F)CC: 74.8 ± 0.6, +12.3 ± 0.6
- NC(=O)CC(O)(O)C(=O)O → N=C(O)CC(O)(O)C(=O)O: 48.4 ± 0.7, +15.1 ± 0.7
- NC(=O)CC(O)(O)C=O → N=C(O)CC(O)(O)C=O: 49.3 ± 0.6, +14.6 ± 0.6
- C=CC(=O)C(N)(S)/C=C\C → C=CC(=O)C([NH3+])([S-])/C=C\C: 25.3 ± 0.7, +10.6 ± 0.7
- CC(=O)CC(O)(O)CN(C)C → C=C(O)CC(O)(O)CN(C)C: 75.1 ± 0.8, +14.4 ± 0.8
- NOC[SiH](F)C=O → NOC/[Si](F)=C\O: 64.2 ± 0.5, +32.4 ± 0.5
- CS(=O)(=O)CC(O)(O)Cl → C=S(=O)(O)CC(O)(O)Cl: 67.3 ± 0.6, +48.3 ± 0.7
- N=CC1(O)C=CC1=O → [NH+]#CC1(O)CC=C1[O-]: 75.6 ± 2.1, +60.1 ± 2.1
- CC(=O)C(=S)CCOCN → CC(=O)/C(S)=C\COCN: 62.3 ± 0.7, +2.9 ± 0.7
- CC(=O)[O+](C)CBr → C=C(O)[O+](C)CBr: 85.0 ± 0.6, +22.3 ± 0.5
- CNC1=CCN1 → CNC1=NCC1: 75.4 ± 0.4, -14.2 ± 0.4
- BN/C(=C/N)OCCPN → B/N=C(\CN)OCCPN: 70.0 ± 0.7, -1.2 ± 0.7
- Cn1cccc1 → C=[N+]1[CH-]C=CC1: 96.0 ± 0.4, +47.4 ± 0.5
- S=C1CCCC1CS → SCC1=C(S)CCC1: 68.4 ± 0.6, +1.2 ± 0.6
- CN[C@]1(N)CC[C@H]2C=C21 → CN[C@]1([NH3+])[CH-]C[C@H]2C=C21: 73.2 ± 0.7, +67.9 ± 0.6